Computed barriers and reaction energies (gas phase, electronic energies; products apart; from a machine-learned potential, ±0.6 kcal/mol)

C=N[C@@H](C)[N:1]1[CH2:2][NH:3][C@H:4]1C → C=NC(C)[N:1]=[CH2:2].C[CH:4]=[NH:3] (retro-[2+2] cycloaddition): broken N1–C4, C2–N3; reaction energy +6.1 kcal/mol, barrier 47.5 kcal/mol

C=N[C@@H](C)[N:1]1[CH2:2][NH:3][C@H:4]1C → C=NC(C)/[N:1]=[CH:4]/C.[CH2:2]=[NH:3] (retro-[2+2] cycloaddition): broken N1–C2, N3–C4; reaction energy +6.2 kcal/mol, barrier 55.3 kcal/mol

C=N[C@@H](C)N1C[NH:1][C@H:2]1[CH3:3] → C=NC(C)N1C[N:1]=[CH:2]1.[CH4:3] (loss of methane): broken N1–H4, C2–C3; formed C3–H4; reaction energy +13.8 kcal/mol, barrier 92.7 kcal/mol

C[C@@H](N1C[NH:3][C@H]1C)[N:2]=[CH2:1] → C[C@H]1N2C[N:3]([C@H]2C)[N:2]1[CH3:1] (rearrangement): broken N3–H4; formed C1–H4, N2–N3; reaction energy +22.7 kcal/mol, barrier 99.6 kcal/mol